[1,3] hydrogen shift, calculated barrier and reaction energy (gas phase, electronic energies; closed-shell steps only)

barrier, reaction energy in kJ/mol
- C=C1CNCC1=O → C=C1CNC=C1O: 324 ± 2, +30 ± 2
- CC(=O)C1CCOC1 → C/C(O)=C1/CCOC1: 293 ± 1, +39 ± 1
- C=C(C)C(C)(O)/C(C)=N/O → C=C(C)[C@](C)(O)[C@H](C)N=O: 364 ± 3, +79 ± 3
- C#CC(C=O)C(=O)CF → C#CC(C=O)/C(O)=C\F: 306 ± 3, +43 ± 3
- C=C(CN)C(C)C=O → C=C(CN)/C(C)=C\O: 300 ± 2, +22 ± 2
- CCOCN(CS)[SiH2]CO → CCOC[NH+](C[S-])[SiH2]CO: 156 ± 3, +82 ± 3
- S=C1O[C@H]2C[SiH2][C@@H]1C2 → SC1=C2CC(C[SiH2]2)O1: 276 ± 2, +183 ± 2
- CC(C)=C(N)N(C)C → CC(C)=C([NH-])[NH+](C)C: 186 ± 2, +145 ± 2
- C=NC(N=N)/N=C/O → C=NC(N=N)NC=O: 147 ± 2, -50 ± 2
- NC[C@H]1CNC(=O)[C@@H]1SCO → NC[C@H]1CN=C(O)[C@@H]1SCO: 223 ± 3, +61 ± 3
- CCC(=S)CC(C)(C)NCBr → C/C=C(\S)CC(C)(C)NCBr: 291 ± 3, +14 ± 3
- CC(=O)SC1(C)CS1 → C=C(O)SC1(C)CS1: 293 ± 2, +84 ± 2
- C=C(O)/C(S)=N/CC → CC/N=C(\S)C(C)=O: 283 ± 2, -41 ± 2
- C=C(CCNNS)SN → C=C(CC[NH2+]N[S-])SN: 125 ± 3, +66 ± 3
- COC(Cl)C(=O)CC1=CC1 → COC(Cl)/C(O)=C/C1=CC1: 294 ± 3, +14 ± 3
- C=N/C=N\C(CO)/N=C/O → C=N/C=N\C(CO)NC=O: 155 ± 3, -48 ± 3
- COC(C)(Cl)NC(C)=N → C=C(N)NC(C)(Cl)OC: 273 ± 3, +40 ± 3
- O=C1CPC1 → OC1=CPC1: 304 ± 2, +49 ± 1
- C[SiH2]C#CO → C[SiH]=C=CO: 246 ± 2, +48 ± 2
- CNC1=NCOC1 → C/N=C1\COCN1: 239 ± 2, +31 ± 2
- BCC(=O)CC(C)C → B/C=C(\O)CC(C)C: 184 ± 2, -6 ± 2
- CS/C(S)=C(/C)O → C[SH+]/C([S-])=C(/C)O: 180 ± 2, +162 ± 2
- COC(F)CC=N → COC(F)/C=C/N: 287 ± 2, +7 ± 2
- C=C(OC)O/N=C/S → C=C(OC)ONC=S: 139 ± 2, +1 ± 2
- C/C=C1\CNC=C=C1C → C/C=C1\CN=CC=C1C: 330 ± 3, -201 ± 3